Calculated barriers (electronic energies, gas phase; relative to separate molecules; closed-shell steps only)

Reactions of CN(C)C1=C(CN)CC(=O)S1
- CN(C)/C([S-])=C1\C[NH2+]C(=O)C1: barrier 47.0 ± 0.8 kcal/mol
- CN(C)C(=S)/C(=C\C=O)CN: barrier 56.3 ± 0.8 kcal/mol
- CN(C)/C(S)=C(/C=C=O)CN: barrier 60.8 ± 0.8 kcal/mol
- CN(C)C1=C2CNC(O)(C2)S1: barrier 80.7 ± 0.8 kcal/mol
- C=N.CN(C)C1=CCC(=O)S1: barrier 103.0 ± 0.8 kcal/mol

---

Reactions of C=C=C=NCC.OCC1(F)N=N1
- C=C=C([N-]CC)[N+]1=NC1(F)CO: barrier 22.0 ± 0.8 kcal/mol
- CCN=C=C(C)OCC1(F)N=N1: barrier 52.2 ± 0.8 kcal/mol

---

Reactions of C=C=C1CC1S.CC(N)NC#N
- C=C=C1CC1S.CC(N)N=C=N: barrier 65.2 ± 0.8 kcal/mol

---

Reactions of CSC1(C)COCN1
- CC1=NCOC1.CS: barrier 46.0 ± 0.6 kcal/mol
- C=C1COCN1.CS: barrier 49.5 ± 0.6 kcal/mol
- C=NC(C)(CO)SC: barrier 65.6 ± 0.6 kcal/mol
- C=O.CSCC(C)=N: barrier 81.5 ± 0.6 kcal/mol
- CSCC1COCN1: barrier 85.3 ± 0.6 kcal/mol
- CC1(C)COCNS1: barrier 97.9 ± 0.6 kcal/mol
- C.CSC1=NCOC1: barrier 102.8 ± 0.6 kcal/mol

---

Reactions of O=NC1(Cl)OCCC1=O
- O=C1CCOC(Cl)=NO1: barrier 45.2 ± 0.6 kcal/mol
- O=C=CCO/C(Cl)=N\O: barrier 47.8 ± 0.6 kcal/mol
- O=NCCC(=O)C(=O)Cl: barrier 60.8 ± 0.7 kcal/mol
- O=[N+]1OCCC([O-])=C1Cl: barrier 61.1 ± 2.1 kcal/mol
- O=C=C(Cl)OCCN=O: barrier 71.0 ± 0.7 kcal/mol
- C=CC(=O)C(O)(Cl)N=O: barrier 76.2 ± 0.6 kcal/mol
- O=NC1(Cl)OCC=C1O: barrier 77.5 ± 0.6 kcal/mol

---

Reactions of C=C1S[SiH2]CC1C
- CC1C[SiH2]CC1=S: barrier 53.8 ± 0.6 kcal/mol
- CC1=[S+][SiH-]CC1C: barrier 59.6 ± 0.5 kcal/mol
- C=CC(C)C[SiH]=S: barrier 78.2 ± 0.6 kcal/mol
- C=C=C(C)C[SiH2]S: barrier 82.1 ± 0.5 kcal/mol
- C[C@@H]1[C@H]2[SiH2]S[C@@]12C: barrier 83.9 ± 2.1 kcal/mol
- C#CC(C)C[SiH2]S: barrier 84.2 ± 0.5 kcal/mol